Calculated reactions, lowest barriers found (electronic energies, gas phase; products apart; closed-shell steps only)

Start: CSC(=N)NC(C)C

| product | barrier (kcal/mol) | reaction energy (kcal/mol) |
|---|---|---|
| CS/C(N)=N\C(C)C | 47.2 ± 0.6 | 2.4 ± 0.6 |
| CC(C)N=C=N.CS | 58.0 ± 0.6 | 24.2 ± 0.6 |
| CC(C)N.CSC#N | 63.1 ± 0.6 | 18.4 ± 0.6 |
| CC(C)NC#N.CS | 65.3 ± 0.6 | 19.8 ± 0.6 |

---

Start: CNC/C(CS)=C(\C)Cl

| product | barrier (kcal/mol) | reaction energy (kcal/mol) |
|---|---|---|
| CNC[C@]1([C@H](C)Cl)CS1 | 58.1 ± 0.6 | -4.8 ± 0.6 |
| C=C(CS)C(C)Cl.C=N | 58.8 ± 0.7 | 16.5 ± 0.6 |
| C=C(Cl)C(=C)CNC.S | 66.2 ± 0.7 | 21.5 ± 0.6 |
| C[C@H](Cl)[C@]1(CS)CN1C | 78.3 ± 2.1 | 9.7 ± 0.6 |
| C=S.CNC/C=C(\C)Cl | 84.0 ± 0.6 | 30.1 ± 0.6 |

---

Start: CCCCC(O)C=O

| product | barrier (kcal/mol) | reaction energy (kcal/mol) |
|---|---|---|
| CCCC[C@H]1O[C@@H]1O | 58.9 ± 0.3 | 17.2 ± 0.3 |
| C=CCC.O/C=C\O | 60.1 ± 0.3 | 34.0 ± 0.3 |
| C=O.CCC/C=C/O | 71.7 ± 0.3 | 30.7 ± 0.3 |
| CCC/C=C/C=O.O | 73.9 ± 0.3 | 10.5 ± 0.3 |
| CCCC/C(O)=C\O | 75.6 ± 0.3 | 10.6 ± 0.3 |
| CCCC.O=CC=O | 99.4 ± 0.3 | 21.6 ± 0.3 |

---

Start: CCN(CC)SN

| product | barrier (kcal/mol) | reaction energy (kcal/mol) |
|---|---|---|
| C=C.CCNSN | 76.6 ± 0.5 | 21.2 ± 0.5 |